Loss of methane, calculated reaction energy (gas phase, electronic energies; products apart; closed-shell steps only; from a machine-learned potential, ±0.6 kcal/mol)

reaction energy in kcal/mol
CC1(N)CCCC2=C1C2 → C.NC1=C2CC2=CCC1: 17
CC#CC(O)/C=C\P(C)C → C.CC#C/C(O)=C\C=P\C: 10
C[C@](N)(O)SC[C@@H](N)[SiH3] → C.NC(=O)SCC(N)[SiH3]: -9
CPC(C)(C)C(C)O → C.C/P=C(\C)C(C)O: 17
CO[SiH2]OC1(C)CC1 → C.CC1(O[SiH]=O)CC1: 13
CC(=O)N/C=C/C(O)CC(=O)O → C.O=C=N/C=C/C(O)CC(=O)O: 19
C=C(C(C)=O)C(C)(O)F → C.C=C(C(C)=O)C(=O)F: 5
COC/C=C/C(O)[Si](C)(C)C → C.C[Si](C)(C)C(O)/C=C/C=O: -4
C[Si](C)(C)C(O)/C=C\CF → C.C=[Si](C)C(O)/C=C\CF: 55
C[Si](C)(C)C(O)/C=C\CN → C.C[Si](C)=C(O)/C=C\CN: 43
CCC/C(CC)=C(/O)CC → C.C=C/C(CC)=C(/O)CC: 17
CC(=N)PCN → C.N#CPCN: 2
CC[C@H](C)N(CC)[C@@H](N)O → C.C/C=C/N(CC)C(N)O: 13
CC1=C(N)[SiH2]S1 → C.N=C=C1[SiH2]S1: 38